Easiest reactions found, calculated (electronic energies, gas phase; reactants and products apart; machine-learned potential)

product, barrier, reaction energy (kcal/mol)

Start: CC/C=C(/C)[N+](=O)[O-]
C/C=C/C(C)=[N+](/[O-])O	38 ± 1	+5 ± 1
CCC1O[N+]([O-])=C1C	49 ± 1	+15 ± 1
CC/C=C(/C)ON=O	55 ± 1	0 ± 1
C=C=CCC.O=NO	58 ± 1	+31 ± 1
C/C(C1CC1)=[N+](\[O-])O	63 ± 2	+18 ± 1
Start: C=C/C=C/NC(C)=O.C=C/C=C\OC
C=C[C@H]1CC=C[C@H](OC)[C@@H]1NC(C)=O	29 ± 1	-36 ± 1